Loss of acetylene, calculated barrier (electronic energies, gas phase; closed-shell steps only; ±0.7 kcal/mol)

(barrier; kcal/mol)
C#C[C@H](C)[C@@H](C)[C@@H](C)CC>>C#C.C/C=C(\C)C(C)CC  104.2
C=CO/C(N)=N/C(C)(C)S>>C#C.CC(C)(S)NC(N)=O  49.1
C#CC(C)(NN)C(C)C>>C#C.CC(C)=C(C)NN  66.1
C=COC1=CC=C(C)C1>>C#C.CC1=CCC(=O)C1  60.0
C=CC(C)(N=C)C1=[S+][B-]12CC2>>C#C.C=N/C(C)=C(/S)B1CC1  56.5
C=CN(C#CNO)CF>>C#C.ONC=C=NCF  64.5
C=C[C@](C)(N=O)[C@H](C)OC>>C#C.COC(C)/C(C)=N\O  61.0